Loss of acetylene: 7 computed examples (gas phase, electronic energies; products apart; closed-shell steps only; from a machine-learned potential)

(barrier, reaction energy; kcal/mol)
[SiH3]/C=C\Br | C#C.[SiH3]Br | 55.7 ± 0.3 | 11.2 ± 0.3
CS(=O)/C=C\Br | C#C.CS(=O)Br | 58.0 ± 0.4 | 24.2 ± 0.4
C=CN1C(=O)CC=C=C1F | C#C.O=C1CC=CC(F)=N1 | 67.5 ± 0.8 | -6.2 ± 0.7
C=CC/C=C(/C)C(C)N | C#C.C=C[C@H](C)[C@H](C)N | 74.3 ± 0.6 | 39.4 ± 0.6
C#C[C@]1(O)N=C[C@H]1SN=C | C#C.C=NSC1C=NC1=O | 80.7 ± 0.7 | 10.5 ± 0.7
C=CC(O)N=S | C#C.O/C=N\S | 44.0 ± 2.0 | 16.0 ± 2.0
C#CC(C)OC(C)(C)N | C#C.C=COC(C)(C)N | 83.7 ± 0.6 | 25.1 ± 0.6